Easiest reactions found, calculated (electronic energies, gas phase; relative to separate molecules; products apart, ions in contact; from a machine-learned potential)

Reactions of C=C(CC)[C@@H]1C[C@@H]1O

| product | barrier (eV) | reaction energy (eV) |
|---|---|---|
| CC/C(C)=C/CC=O | 0.94 ± 0.01 | -0.79 ± 0.01 |
| CC/C(C)=C\CC=O | 1.59 ± 0.02 | -0.79 ± 0.01 |
| CCC1=CC(O)CC1 | 2.25 ± 0.09 | -1.14 ± 0.01 |
| CC/C(C)=C/C=C\O | 2.32 ± 0.09 | -0.64 ± 0.01 |
| CC[C@@H]1C[C@H]1CC=O | 3.42 ± 0.09 | -0.46 ± 0.01 |

Reactions of CN/C=C(\C)N(C)CN

| product | barrier (eV) | reaction energy (eV) |
|---|---|---|
| C/N=C(\C)CNC.C=N | 2.07 ± 0.03 | 0.75 ± 0.03 |
| C=[NH2+].C[N-]/C(C)=C/NC | 2.57 ± 0.09 | 2.38 ± 0.09 |
| CN[C@@H]1NCN(C)[C@H]1C | 3.10 ± 0.03 | -0.53 ± 0.03 |
| C/N=C/C(C)N(C)CN | 3.15 ± 0.03 | -0.08 ± 0.03 |

Reactions of CC(=C=CC(C)C)O[SiH3]

| product | barrier (eV) | reaction energy (eV) |
|---|---|---|
| C[C-](/C=C/C(C)C)[O+]=[SiH2] | 1.68 ± 0.03 | 1.05 ± 0.09 |
| C#CC(C)O[SiH3].C=CC | 2.70 ± 0.03 | 1.38 ± 0.03 |
| C=C=C=CC(C)C.O[SiH3] | 3.27 ± 0.03 | 1.10 ± 0.03 |

Reactions of CCOCN(C)[SiH3]

| product | barrier (eV) | reaction energy (eV) |
|---|---|---|
| C=NC.CCO[SiH3] | 1.46 ± 0.02 | 0.20 ± 0.02 |
| CCO/C=N\C.[SiH4] | 2.99 ± 0.02 | 1.30 ± 0.02 |
| C=O.CCN(C)[SiH3] | 3.22 ± 0.02 | 0.70 ± 0.02 |
| CC1OCN(C)[SiH2]1.[H][H] | 3.30 ± 0.02 | 0.79 ± 0.02 |
| C=N[SiH3].CCOC | 3.60 ± 0.02 | 1.04 ± 0.02 |

Reactions of B/C(C)=C(\C)F.CSC(C)=C=N

| product | barrier (eV) | reaction energy (eV) |
|---|---|---|
| CSC(C)(B/C(C)=C(\C)F)C=N | 0.04 ± 0.04 | -1.71 ± 0.04 |
| CS[C@@]1(C)B[C@H](C)[C@](C)(F)C1=N | 0.12 ± 0.04 | -2.40 ± 0.04 |
| B[C@@](C)(C(=C)F)[C@@](C)(C=N)SC | 1.47 ± 0.04 | -0.62 ± 0.04 |

Reactions of C=C1CSCC=C1NCO

| product | barrier (eV) | reaction energy (eV) |
|---|---|---|
| C=C1CSCCC1=N.C=O | 1.62 ± 0.03 | 0.82 ± 0.03 |
| C=C1CSCC=C1N.C=O | 1.97 ± 0.03 | 0.75 ± 0.03 |
| CC12CSCC=C1NCO2 | 2.45 ± 0.03 | -0.32 ± 0.03 |
| CC1=C(NCO)C=CSC1 | 2.59 ± 0.03 | -0.16 ± 0.03 |
| C=NC1=CCSCC1=C.O | 2.61 ± 0.03 | 0.60 ± 0.03 |
| C=C1CSCC/C1=N/CO | 3.05 ± 0.03 | 0.05 ± 0.03 |
| C=CC(NCO)C(=C)C=S | 3.35 ± 0.03 | 1.05 ± 0.03 |